Isomers, calculated energies in kcal/mol (electronic energies, gas phase; best shapes found; ±0.5 kcal/mol)

SC1CCOCC1  0
C[C@@H]1OCC[C@@H]1S  2
C[C@@H]1S[C@H]1CCO  7
C[C@@H]1S[C@@H]1CCO  8
C=CC(S)CCO  15

CO/C=C(/C1CC1)[N+](=O)[O-]  0
CO/C=C(\ON=O)C1CC1  0
CO[N+](=O)/C(=C\[O-])C1CC1  2
COC=C=CCCON=O  4